Loss of methane, calculated (gas phase, no zero-point energy; products apart, ions in contact; closed-shell steps only)

(reaction energy; kcal/mol)
- C=C(C)C[Si](C)(C)OC → C.C=C(C)C[Si](=C)OC: 53.7 ± 0.6
- C=CC(=C)C(C)(O)[SiH2]F → C.C=CC(=C)C(=O)[SiH2]F: 11.8 ± 0.6
- CC[Si](C)(CO)SNC → C.CC[Si]1(SNC)CO1: 16.1 ± 0.7
- CC(O)(O)CCC(=O)[O-] → C.O=C([O-])CCC(=O)O: -10.7 ± 0.4
- CC(=O)NC(=O)/C=C/C(O)S(C)(=O)=O → C.CS(=O)(=O)C(O)/C=C/C(=O)N=C=O: 13.3 ± 1.0
- CC1OCC(N)=C1F → C.Nc1cocc1F: 9.3 ± 0.6
- CCC(C)=C=C(O)PC → C.CCC#CC(=O)PC: 11.2 ± 0.6
- COC(O)/C=C/C(=O)NC(C)=O → C.COC(O)/C=C/C(=O)N=C=O: 11.9 ± 0.8
- CC(C)/C=C(\O)C(C)F → C.C/C=C/C(=O)C(C)F: 9.5 ± 0.6
- C[C@@H](O)N1PC=C[C@@H]1C → C.CC1C=CPN1C=O: -4.2 ± 0.6
- CC(=O)NC(=O)/C=C/CO → C.O=C=NC(=O)/C=C/CO: 17.3 ± 0.7
- C=NCC(CC)CCC → C.C=CC(CC)CN=C: 21.6 ± 0.6
- CC(C)=CNCC(C)N → C.CC(C)=CNCC=N: 18.0 ± 0.6